Easiest reactions found, calculated (electronic energies, gas phase; relative to separate molecules; products apart, ions in contact; closed-shell steps only; from a machine-learned potential)

{"reactant": "CCN(N)[C@@](C)(OC)[C@H](N)Cl", "reactions_kcal_mol": [{"product": "CCN(N)C(C)(C=N)OC.Cl", "barrier": 22, "reaction_energy": 17, "error": 1, "type": "loss of hydrogen chloride"}]}

{"reactant": "CCC1=C2N[C@@H](C)[Si@H](C)C[C@H]12", "reactions_kcal_mol": [{"product": "C=C[Si@H](C)C[C@H]1C(N)=C1CC", "barrier": 75, "reaction_energy": 6, "error": 1}]}

{"reactant": "C#CC#CC=S.CC/C=C(/Cl)Br", "reactions_kcal_mol": [{"product": "C#CC1=C=CS[C@@](Cl)(Br)[C@H]1CC", "barrier": 25, "reaction_energy": -19, "error": 1, "type": "[4+2] cycloaddition"}]}

{"reactant": "C[C+](C)C(C)B(O)O", "reactions_kcal_mol": [{"product": "C.C=C(C)[CH+]B(O)O", "barrier": 55, "reaction_energy": 38, "error": 1, "type": "loss of methane"}]}

{"reactant": "C=C(F)C1=NN1.C=C1CC12CO2", "reactions_kcal_mol": [{"product": "C=C(F)C1=NN1[C@@]1(C)C[C@@]12CO2", "barrier": 18, "reaction_energy": -36, "error": 1, "type": "addition"}, {"product": "FC1=C2NN2C[C@@]2(C1)C[C@@]21CO1", "barrier": 22, "reaction_energy": -40, "error": 1, "type": "[4+2] cycloaddition"}, {"product": "C[C@@](F)(CC1=C[C@@]12CO2)C1=NN1", "barrier": 41, "reaction_energy": -24, "error": 1, "type": "addition"}, {"product": "C=C1[C@@H](CC(F)=C2NN2)[C@@]12CO2", "barrier": 57, "reaction_energy": -24, "error": 2, "type": "addition"}]}

{"reactant": "C=C(O)C(=C=NC)C(C)C", "reactions_kcal_mol": [{"product": "CN=C=C(C(C)=O)C(C)C", "barrier": 51, "reaction_energy": -16, "error": 1, "type": "[1,3] hydrogen shift"}, {"product": "C=C([O-])C(C#[N+]C)C(C)C", "barrier": 57, "reaction_energy": 30, "error": 1, "type": "[1,3] hydrogen shift"}, {"product": "C/C(O)=C(\\C1=NC1)C(C)C", "barrier": 63, "reaction_energy": 4, "error": 1}, {"product": "C=CC.CN=C=C=C(C)O", "barrier": 67, "reaction_energy": 34, "error": 1, "type": "loss of propene"}, {"product": "C=N/C=C(\\C(=C)O)C(C)C", "barrier": 76, "reaction_energy": -9, "error": 1, "type": "[1,3] hydrogen shift"}]}